Calculated reactions (electronic energies, gas phase; relative to separate molecules; from a machine-learned potential)

reactant: CC/[CH:1]=C(\Br)[SH:2].Cc1ccn[c:3](=[O:4])o1
product: CC[C@H:1](C(Br)=[S:2])[C@@:3]1([OH:4])N=CC=C(C)O1
bonds: broken S2–H5; formed C1–C3, H5–O4
barrier: 25.7 ± 1.0 kcal/mol

reactant: CC/[CH:1]=C(\Br)[SH:2].C[c:3]1oc(=O)nc[cH:4]1
product: CC[C@H:1](C(Br)=[S:2])[C@@:3]1(C)OC(=O)N=C[CH2:4]1
bonds: broken S2–H5; formed C1–C3, H5–C4
barrier: 26.3 ± 1.0 kcal/mol

reactant: CC/[CH:1]=C(\Br)[SH:2].C[c:3]1oc(=O)nc[cH:4]1
product: CC[C@@H:1](C(Br)=[S:2])[C@H:4]1C=NC(=O)O[C@@H:3]1C
bonds: broken S2–H5; formed C1–C4, H5–C3
barrier: 34.0 ± 1.0 kcal/mol

* * *

reactant: CN([SH:1])[C:2](=O)[Br:3]
product: CN([S-:1])[C:2]#[O+].[BrH:3]
bonds: broken S1–H4, C2–Br3; formed Br3–H4
barrier: 31.1 ± 0.5 kcal/mol

reactant: C[N:1](C(Br)=[O:3])[SH:2]
product: C/[N:1]=C(\Br)[O:3][SH:2]
bonds: broken N1–S2; formed S2–O3
barrier: 48.8 ± 0.5 kcal/mol

reactant: C[N:1]([SH:2])[C:3](=O)[Br:4]
product: C[N:1]=[C:3]=O.[SH:2][Br:4]
bonds: broken N1–S2, C3–Br4; formed S2–Br4
barrier: 58.3 ± 0.5 kcal/mol

reactant: O=[C:3]([N:2](S)[CH3:1])[Br:4]
product: O=[C:3]=[N:2]S.[CH3:1][Br:4]
bonds: broken C1–N2, C3–Br4; formed C1–Br4
barrier: 76.9 ± 0.5 kcal/mol

* * *

reactant: C#CCC[C:1](O)=[O:2].C[OH:3]
product: C#CCC[C:1](O)([OH:2])[O:3]C
bonds: broken O3–H4; formed C1–O3, O2–H4
barrier: 42.1 ± 0.4 kcal/mol

reactant: C[OH:3].O=C(O)CC[C:1]#[CH:2]
product: C[O:3]/[CH:2]=[CH:1]/CCC(=O)O
bonds: broken O3–H4; formed C1–H4, C2–O3
barrier: 49.0 ± 0.4 kcal/mol